Lowest calculated barriers found (gas phase, electronic energies; relative to separate molecules; products apart, ions in contact; ±0.6 kcal/mol)

{"reactant": "BN(N)[C@@H](Br)[C@@H](C#C)CC", "reactions_kcal_mol": [{"product": "C=C1BN(N)[C@@H](Br)[C@@H]1CC", "barrier": 45, "reaction_energy": -44}, {"product": "BN(N)C(Br)C=C=C.C=C", "barrier": 58, "reaction_energy": 25, "type": "loss of ethylene"}]}

---

{"reactant": "C=C/C=C(\\F)Br.CC=C=NC=N", "reactions_kcal_mol": [{"product": "CC=C=N[C@@H]1CC=C[C@@](F)(Br)N1", "barrier": 32, "reaction_energy": -42, "type": "[4+2] cycloaddition"}]}

---

{"reactant": "N/C([O-])=N\\Cc1ccc(N)cc1", "reactions_kcal_mol": [{"product": "N.Nc1ccc(/C=N\\[C-]=O)cc1", "barrier": 43, "reaction_energy": 22, "type": "loss of ammonia"}, {"product": "N.Nc1[c-]cc(CN=C=O)cc1", "barrier": 77, "reaction_energy": 38, "type": "loss of ammonia"}]}

---

{"reactant": "CC1=C(S)NC1C", "reactions_kcal_mol": [{"product": "C/C=C(\\C)C(=N)S", "barrier": 28, "reaction_energy": -17, "type": "ring opening"}, {"product": "C/C=C(/C)C(=N)S", "barrier": 32, "reaction_energy": -16, "type": "ring opening"}, {"product": "CC1=C([S-])[NH2+]C1C", "barrier": 40, "reaction_energy": 7, "type": "[1,3] hydrogen shift"}, {"product": "C[C@@H]1NC(=S)[C@H]1C", "barrier": 47, "reaction_energy": -23}, {"product": "C[C-]1[NH+]=C(S)C1C", "barrier": 55, "reaction_energy": 31, "type": "[1,2] hydrogen shift"}]}